[1,2] hydrogen shift: 10 computed examples (electronic energies, gas phase; closed-shell steps only; from a machine-learned potential)

barrier, reaction energy in kcal/mol
C1[SiH2]S1 | C1[SiH-][SH+]1 | 40.3 ± 0.2 | 30.1 ± 0.2
C/N=C(\Cl)CN=S | C/N=C(Cl)/C=[NH+]/[S-] | 48.4 ± 2.1 | -16.6 ± 2.1
O=CC1=NCSC1=O | O=Cc1[nH+]csc1[O-] | 49.0 ± 0.6 | -5.5 ± 0.6
NC=C=C1CCCC=N1 | N[C]/C=C1/CCCC=N1 | 59.0 ± 0.7 | 14.2 ± 0.6
C/C=C(C)/N=N\C | C=[NH+][N-]/C(C)=C/C | 62.8 ± 0.5 | 7.8 ± 0.5
CC1=C(OC#N)OC1 | CC1[CH-][O+]=C1OC#N | 64.4 ± 0.6 | 42.8 ± 0.6
C=NC(C)CCBr | C=[NH+][C-](C)CCBr | 71.0 ± 0.5 | 30.1 ± 0.5
CC[C@H](NC)[C@@](F)(CC)SC | CC[C-]([NH2+]C)C(F)(CC)SC | 76.1 ± 0.8 | 46.3 ± 0.8
CCN(C)CSS | C[CH-][NH+](C)CSS | 85.8 ± 0.5 | 63.3 ± 0.5
CC1CCOC(C)(C)C1=O | CC1C[CH-][OH+]C(C)(C)C1=O | 95.6 ± 0.4 | 83.2 ± 0.4